Calculated reaction path (gas phase, no zero-point energy; ±0.8 kcal/mol)

COC/[O+]=C(C)/C=C/CC#N → C=O.C=[O+]C(C)/C=C/CC#N (loss of formaldehyde)

Reactant (Å):
C -1.2 0.0 -1.7
C -0.7 -1.0 -0.9
C -0.1 -0.7 0.4
O -0.0 0.5 0.8
C 0.4 -1.9 1.2
C -1.8 -0.2 -3.0
C -3.2 0.2 -3.0
N -4.4 0.5 -2.9
H -1.2 1.0 -1.3
H -0.7 -2.0 -1.3
H 1.4 -1.8 1.4
H -0.2 -1.9 2.2
H 0.2 -2.8 0.7
H -1.3 0.4 -3.8
H -1.7 -1.2 -3.3
C 0.5 0.9 2.1
O 1.4 1.9 1.9
C 2.7 1.5 1.5
H -0.3 1.3 2.6
H 1.0 0.1 2.6
H 3.4 2.4 1.5
H 3.1 0.7 2.2
H 2.7 1.1 0.5

Transition state (Å), 32.5 kcal/mol above it:
C -0.9 0.2 -1.5
C -0.3 -0.7 -0.9
C 0.3 -0.6 0.5
O -0.4 0.4 1.2
C 0.6 -1.9 1.2
C -1.5 0.1 -2.9
C -2.9 0.6 -2.9
N -3.9 1.1 -2.9
H -1.1 1.2 -1.0
H -0.1 -1.7 -1.3
H 1.1 -1.7 2.2
H -0.4 -2.4 1.4
H 1.2 -2.5 0.6
H -0.9 0.6 -3.6
H -1.6 -1.0 -3.2
C 0.2 1.0 2.3
O 1.3 1.8 1.6
C 2.2 1.0 1.2
H -0.5 1.7 2.7
H 0.6 0.3 3.0
H 2.9 1.4 0.5
H 2.6 0.2 1.8
H 1.4 -0.1 0.3

Product (Å), at 21.8 kcal/mol:
C -1.0 0.1 -1.3
C -0.3 -0.9 -1.0
C 0.3 -1.2 0.4
O 0.1 0.1 1.2
C -0.4 -2.3 1.1
C -1.6 0.3 -2.7
C -3.1 0.5 -2.5
N -4.2 0.6 -2.4
H -1.1 1.0 -0.6
H -0.2 -1.8 -1.6
H 0.1 -2.5 2.1
H -1.4 -2.1 1.3
H -0.3 -3.2 0.6
H -1.2 1.1 -3.2
H -1.4 -0.6 -3.3
C 1.1 0.4 2.0
O 2.3 1.4 1.0
C 2.6 2.5 1.3
H 0.8 1.2 2.7
H 1.8 -0.3 2.2
H 3.3 3.1 0.7
H 2.2 3.0 2.2
H 1.4 -1.3 0.3

Bond lengths, start to saddle to product (Å; atoms in order): C16–O17 1.33, 1.49, 1.89; C18–H23 1.09, 1.66, 4.19; C3–H23 3.33, 1.18, 1.09